Computed reactions and their energies (gas phase, no zero-point energy; products apart; closed-shell steps only)

CC#CC(=O)C(Br)=C=C(Cl)Cl
* C=C=C=C(O)C(Br)=C=C(Cl)Cl, ΔE 17.2 ± 0.8 kcal/mol  ([1,5] hydrogen shift)
* CC1=C2C(=O)C(Br)=C2C1(Cl)Cl, ΔE 15.9 ± 0.8 kcal/mol

CC[C@@]1(C)[C@]2(C)C[C@]12C
* C=C(C)/C(C)=C(\C)CC, ΔE -22.4 ± 0.4 kcal/mol

FC(=S)COc1ccccc1
* C=C(F)SC1C=CC=CC1=O, ΔE 16.8 ± 0.8 kcal/mol  ([3,3] sigmatropic shift)
* F[C@@]12COC3=C[C@@H](C=C[C@@H]31)S2, ΔE 39.7 ± 0.9 kcal/mol
* F/C(S)=C/Oc1ccccc1, ΔE 8.9 ± 0.8 kcal/mol
* F/C([S-])=C/[O+]=C1/C=CC=CC1, ΔE 46.9 ± 2.1 kcal/mol  ([1,4] hydrogen shift)
* F/C(S)=C\Oc1ccccc1, ΔE 8.1 ± 0.8 kcal/mol  ([1,3] hydrogen shift)
* F.S=C=COc1ccccc1, ΔE 25.5 ± 0.8 kcal/mol  (loss of hydrogen fluoride)

SCC1CSC=C=N1
* C=CCS.N#CC=S, ΔE -2.1 ± 0.6 kcal/mol  (retro-[4+2] cycloaddition)
* C1=N[C@H]2CS[C@@H]1SC2, ΔE -43.1 ± 0.6 kcal/mol
* [S-]CC1CSCC#[N+]1, ΔE 22.7 ± 2.1 kcal/mol  ([1,6] hydrogen shift)
* C#C/N=C\CS.C=S, ΔE 34.5 ± 0.6 kcal/mol  (retro-[4+2] cycloaddition)

NO[C@@]1(N)N=C[C@H]1F
* NO/C(N)=N\C=C\F, ΔE -17.0 ± 0.6 kcal/mol  (ring opening)
* N=O.NC1=NCC1F, ΔE 21.5 ± 0.6 kcal/mol

C=NOC(=O)C#CF
* C#N.O=C(O)C#CF, ΔE -32.6 ± 0.6 kcal/mol  (loss of hydrogen cyanide)